Addition: 6 computed examples (electronic energies, gas phase; relative to separate molecules; machine-learned potential)

(barrier; kcal/mol)
C#CC=C=NC.N=C(O)S>>C=C(C=C=NC)NC(O)=S  24.9 ± 0.7
C=C1PCC1=S.CCP/C=C/N>>CCP[C@H](C=N)[C@@]1(C)PCC1=S  28.7 ± 0.8
COC(O)OCl.O=C=C=CCCl>>COC(OCl)OC(=O)/C=C/CCl  29.4 ± 0.8
ClC1=CCN=N1.N[C@]1(F)N[C@H]1P>>N[C@]1(F)N[C@H]1P[C@@]1(Cl)CCN=N1  30.0 ± 2.2
C=CCP(C)N.CC(C)C#CN>>CC(C)=C=C(N)CCCP(C)N  30.9 ± 0.9
C=C=NC(=O)Cl.CC1(Br)N=C1N>>CC1(Br)C(=N)N1C/C=N/C(=O)Cl  43.5 ± 0.9